Computed reactions, easiest found (electronic energies, gas phase; products apart)

CC1=C[C@@H]2CC[C@H]1CC2=O

| product | barrier (kcal/mol) | reaction energy (kcal/mol) |
|---|---|---|
| C=C.CC1=CCC(=O)C=C1 | 53.1 ± 0.4 | 35.1 ± 0.4 |
| CC1=CC=CCC1CC=O | 76.9 ± 0.4 | 17.4 ± 0.4 |
| C[C@@H]1C=CCC[C@H]1C=C=O | 78.1 ± 2.0 | 21.5 ± 0.4 |
| CC1=CC2=C(O)CC1CC2 | 80.5 ± 0.4 | 61.5 ± 0.4 |
| CC1=C[C@]2(C=O)CC[C@H]1C2 | 111.9 ± 2.0 | 15.2 ± 0.4 |

C=C(N)C(C)(C)C(C)=S

| product | barrier (kcal/mol) | reaction energy (kcal/mol) |
|---|---|---|
| C=C1NC(C)(S)C1(C)C | 41.4 ± 0.6 | 8.1 ± 0.6 |
| CC1=C(N)CSC1(C)C | 60.7 ± 0.6 | -17.3 ± 0.6 |
| CC(=N)C(C)(C)C(C)=S | 64.4 ± 0.6 | -3.6 ± 0.6 |
| C#CN.CC(C)=C(C)S | 66.1 ± 0.6 | 45.2 ± 0.6 |